Computed activation energies (electronic energies, gas phase; closed-shell steps only)

**CCOC(C=S)CO**

| product | barrier (kJ/mol) |
|---|---|
| C=O.CCO/C=C/S | 150 ± 2 |
| CC=O.OC/C=C/S | 164 ± 2 |
| CCO/C(=C/S)CO | 250 ± 2 |
| C=C.OCC(O)C=S | 292 ± 2 |

**CCCC(C)(C)C(C)(C)C**

| product | barrier (kJ/mol) |
|---|---|
| C=C(C)C.CCCC(C)C | 440 ± 2 |

**CCC#CC=C=C(N)Cl**

| product | barrier (kJ/mol) |
|---|---|
| CCC#CC=C=C=N.Cl | 153 ± 3 |
| CC/C=C1C=C\1C(=N)Cl | 213 ± 3 |
| CCC#CCC(Cl)=C=N | 288 ± 3 |

**CC[C@](CCl)(OCN)[C@@H](C)O**

| product | barrier (kJ/mol) |
|---|---|
| C=N.CC[C@@](O)(CCl)[C@@H](C)O | 238 ± 3 |
| C=O.CC[C@@](N)(CCl)[C@@H](C)O | 292 ± 3 |
| C.CCC(C=O)(CCl)OCN | 399 ± 3 |
| CC=O.CCC(CCl)OCN | 405 ± 3 |
| CC[C@@](O)(OCN)[C@H](C)CCl | 420 ± 3 |
| C=CO.CCC(CCl)OCN | 461 ± 4 |